[1,6] hydrogen shift, calculated reaction energy (electronic energies, gas phase; closed-shell steps only)

(reaction energy; kJ/mol)
- CC(C#CO)(C=S)N=S → CC(C#C[O-])(C=S)N=[SH+]: 28 ± 9
- CC(=N)C1=NCN=C=C1 → CC(=N)C1=C[C]N=CN1: -2 ± 9
- C[N+](=O)CCC(=O)[O-] → C=[N+]([O-])CCC(=O)O: -119 ± 2
- N=CC=C=CNS → [NH2+]=CC=C=C[N-]S: 112 ± 9
- C/C=C1\CC(C#N)=NP1 → C=CC1=[PH]=NC(C#N)C1: 179 ± 3
- C=CP(OC)/C(BC)=N\N → CB/C(N=N)=P(=C/C)\OC: 89 ± 3